Addition, calculated (gas phase, electronic energies; relative to separate molecules)

reaction energy, barrier in kcal/mol
- CS(=O)(=O)/C=C/[N+](=O)[O-].F → CS(=O)(O)=CC(F)[N+](=O)[O-]: 20.7 ± 0.7, 33.0 ± 0.7
- C=C[N+](=O)[O-].C=[N+]=[N-] → C#[N+][N-]CC[N+](=O)[O-]: 3.3 ± 0.6, 37.4 ± 0.6
- C/C=C(\Br)CF.C=NC1CC1=N → C=C[C@](Br)(CF)N(C)[C@@H]1CC1=N: -17.4 ± 0.8, 45.2 ± 0.8
- O=[N+]([O-])/C=C/OC(F)(F)F.[N-]=[N+]=N → [N-]=[N+]=NC(COC(F)(F)F)[N+](=O)[O-]: -18.6 ± 0.9, 35.2 ± 0.9
- O=[N+]([O-])/C=C/CO.P → OC/C=C/N(O)OP: -8.2 ± 0.6, 37.3 ± 2.1
- F.O=[N+]([O-])/C=C/C(F)F → [O-]/[N+](O)=C/C(F)C(F)F: 0.5 ± 0.6, 27.2 ± 0.6
- C=C[N+](=O)[O-].P → O=[N+]([O-])CCP: -27.4 ± 0.4, 39.4 ± 0.4
- CS(=O)/C=C\[N+](=O)[O-].FB(F)F → C[S+](O)/C(=C\[N+](=O)[O-])[B-](F)(F)F: -2.1 ± 0.9, 39.7 ± 0.8
- CS.CS(=O)/C=C/[N+](=O)[O-] → CSON(O)/C=C/S(C)=O: 8.0 ± 0.7, 31.5 ± 2.1
- O=[N+]([O-])/C=C\S.[SiH4] → [O-]/[N+](O)=C/C([SiH3])S: -15.6 ± 0.5, 48.0 ± 0.5